Ring closure (ring of 4), calculated barrier and reaction energy (gas phase, electronic energies; closed-shell steps only)

(barrier, reaction energy; kJ/mol)
C/C=C(CO)\N=C\S>>C[C@@H]1C(CO)=N[C@@H]1S  158 ± 2  +22 ± 2
CCC(C(O)=C=O)=C(C)C>>CCC1=C(O)C(=O)C1(C)C  79 ± 2  -77 ± 2
CC/C(N=S)=C(/Cl)C(N)N>>CCC1=NSC1(Cl)C(N)N  90 ± 9  -91 ± 9
CC=C=CN=O>>C/C=C1/C=NO1  114 ± 2  -62 ± 2
CS(=O)CC#[O+]>>C[S+]1CC(=O)O1  11 ± 2  -64 ± 2
CC1(Br)N=CC(=S)C1=C=S>>CC1(Br)N=CC2=C1C(=S)S2  93 ± 3  +78 ± 3
C=NC(=C)C(=O)C(C)O>>CC(O)C(=O)C1=NCC1  162 ± 3  +13 ± 3
C=C(F)C(=O)C(C)(C)N>>CC(C)(N)C1=C(F)CO1  258 ± 3  +131 ± 3
C=C/C(O)=C\C(C)(C)Cl>>CC(C)(Cl)C1CC=C1O  180 ± 3  +9 ± 3
C=C(N)/C([SiH3])=C\C>>CC1CC(N)=C1[SiH3]  179 ± 2  +13 ± 2